[1,3] shift of a group, calculated barrier and reaction energy (gas phase, electronic energies; closed-shell steps only)

barrier, reaction energy in kJ/mol
CCC(Cl)(C=O)/C(C)=C/OC>>CCC(Cl)(C=O)C(C)(C)C=O  313 ± 3  -63 ± 3
CC1=C(Cl)C1S>>CC1=CC1(S)Cl  199 ± 2  -16 ± 2
OCC1=CCC(O)O1>>O=C(CO)[C@@H]1C[C@H]1O  218 ± 1  37 ± 1
C=C1SCSC1=C>>C=C1SCCC1=S  265 ± 9  -27 ± 2
FC1CC2=C(C2)O1>>O=C1C[C@@]12C[C@@H]2F  187 ± 9  -81 ± 2
CCN=C=C[C@@]1(Cl)C[C@@H]1C>>CC/N=C1\C=C(Cl)CC1C  202 ± 9  -155 ± 3
C#CC1ONP1Br>>BrP1C=C=CON1  111 ± 2  -11 ± 2
NC(=O)[C@@H]1NC(=O)[C@H]1[N+](=O)[O-]>>NC(=O)C1NC(=O)C=[N+]([O-])O1  234 ± 9  -12 ± 3
C[C@@H]1C[C@H]1[CH+]Br>>[CH2+][C@@H]1[C@@H](C)[C@@H]1Br  57 ± 2  37 ± 2
CNC(=S)C(C)(N)Cl>>CSC(=N)C(C)(N)Cl  297 ± 2  21 ± 2